Computed reactions, easiest found (gas phase, no zero-point energy; products apart; closed-shell steps only)

C=C1S[C@@](N)(O)C[C@@H]1Cl
  C=C(S)C(Cl)CC(N)=O   barrier 23.2 ± 0.6 kcal/mol   reaction energy -6.9 ± 0.6 kcal/mol
  CC(=S)C(Cl)CC(N)=O   barrier 28.0 ± 0.6 kcal/mol   reaction energy -12.1 ± 0.6 kcal/mol
  CC(=S)C(Cl)CC(=N)O   barrier 37.6 ± 0.6 kcal/mol   reaction energy 1.3 ± 0.6 kcal/mol
  C=C1SC(=O)CC1Cl.N   barrier 40.1 ± 0.6 kcal/mol   reaction energy 1.1 ± 0.6 kcal/mol
  C=C(S)C(Cl)/C=C(/N)O   barrier 48.3 ± 0.6 kcal/mol   reaction energy 15.0 ± 0.6 kcal/mol
  C=C1C=CC(N)(O)S1.Cl   barrier 51.6 ± 0.6 kcal/mol   reaction energy 13.3 ± 0.6 kcal/mol
  NC1(O)CC=C(CCl)S1   barrier 52.5 ± 2.1 kcal/mol   reaction energy -0.1 ± 0.6 kcal/mol

CCO[C@@H]1N=N[C@H](CC)CO1
  CC=O.CCC1COC=NN1   barrier 47.8 ± 0.8 kcal/mol   reaction energy -4.3 ± 0.8 kcal/mol

CS[C@@](C)(N=N)[C@@H]1CO1
  CS/C(C)=N/NCC=O   barrier 42.5 ± 0.7 kcal/mol   reaction energy -27.2 ± 0.6 kcal/mol
  CSC(C)(CC=O)N=N   barrier 61.1 ± 2.1 kcal/mol   reaction energy -21.5 ± 0.6 kcal/mol
  CSC(C)(N=N)C(C)=O   barrier 61.3 ± 2.1 kcal/mol   reaction energy -27.3 ± 0.6 kcal/mol

C=CSC(N)/C=C(/C)N=O
  CC(/C=C/N)(CC=S)N=O   barrier 19.9 ± 0.7 kcal/mol   reaction energy -1.9 ± 0.7 kcal/mol
  CC1=NO[C@@H]2C[C@H]1[C@@H](N)S2   barrier 29.5 ± 0.7 kcal/mol   reaction energy -43.9 ± 0.7 kcal/mol
  C/C(=C/C=N)N=O.CC=S   barrier 34.6 ± 0.7 kcal/mol   reaction energy 14.3 ± 0.7 kcal/mol
  C=CS[C@@H]1N[C@H]1/C(C)=[NH+]/[O-]   barrier 46.7 ± 2.1 kcal/mol   reaction energy 6.0 ± 0.7 kcal/mol

CN(C)C([O-])C(=O)CC(C)(C)C
  C=N[C@@H](O)[C@@](C)([O-])CC(C)(C)C   barrier 61.2 ± 0.8 kcal/mol   reaction energy 1.6 ± 0.8 kcal/mol

CC(N)C(=O)B1ONP1
  CC(N)C(=O)[B-]12O[NH+]1P2   barrier 26.6 ± 0.7 kcal/mol   reaction energy 18.9 ± 0.6 kcal/mol
  C=CN.[O+]#C[BH-]1ONP1   barrier 62.4 ± 0.6 kcal/mol   reaction energy 33.7 ± 0.7 kcal/mol